Calculated barriers (electronic energies, gas phase; ±0.8 kcal/mol)

{"reactant": "C=CC(OC(=O)CC#N)SC", "reactions_kcal_mol": [{"product": "CS/C=C/COC(=O)CC#N", "barrier": 34.1, "type": "[3,3] sigmatropic shift"}, {"product": "C/C=C/OC(=O)CC#N.C=S", "barrier": 43.7}, {"product": "C=C=CSC.N#CCC(=O)O", "barrier": 49.7}]}